Easiest reactions found, calculated (gas phase, no zero-point energy; products apart; ±0.02 eV)

Reactions of CCC(O)(CF)OC

| product | barrier (eV) | reaction energy (eV) | kind |
|---|---|---|---|
| CCC(=O)CF.CO | 1.86 | 0.49 | loss of methanol |
| C/C=C(\O)CF.CO | 2.92 | 0.89 | loss of methanol |
| C/C=C(\CF)OC.O | 2.94 | 0.82 | loss of water |
| CCCC(=O)OC.F | 3.03 | -0.68 | loss of hydrogen fluoride |
| CC/C(=C\F)OC.O | 3.11 | 0.86 | loss of water |
| CC/C(O)=C\F.CO | 3.14 | 1.08 | loss of methanol |
| CC.COC(=O)CF | 3.65 | 0.03 | loss of ethane |


Reactions of C=C[C@H](C)[C@](C)(O)Cl

| product | barrier (eV) | reaction energy (eV) | kind |
|---|---|---|---|
| C=C/C(C)=C(/C)O.Cl | 1.45 | 0.68 | loss of hydrogen chloride |
| C=CC(C)C(C)=O.Cl | 1.46 | 0.38 | loss of hydrogen chloride |
| C/C=C/C.CC(=O)Cl | 1.91 | 0.28 |  |
| C[C@H]1CCO[C@]1(C)Cl | 3.25 | -0.48 |  |


Reactions of CC1C=CN=C1C(=S)Br

| product | barrier (eV) | reaction energy (eV) | kind |
|---|---|---|---|
| CC1=C(C(=S)Br)N=CC1 | 1.14 | -0.05 | [1,5] hydrogen shift |
| CC1=CC=NC1C(=S)Br | 1.22 | 0.00 | [1,5] hydrogen shift |
| CC1(C(=S)Br)C=CC=N1 | 1.76 | 0.13 | [1,5] shift of a group |
| CC1C=NC(C(=S)Br)=C1 | 1.84 | 0.05 | [1,5] shift of a group |
| C[C@H]1C(=C=S)N=C[C@@H]1Br | 2.02 | 0.35 | [1,5] shift of a group |